[4+2] cycloaddition, calculated barrier (gas phase, no zero-point energy; relative to separate molecules; closed-shell steps only)

barrier in kcal/mol
C#CC(=O)CF.N#CC(=S)SN>>NSC1=C=NC=C(C(=O)CF)S1  30.6 ± 0.9
C#CC(=O)CF.N#CC(=S)SN>>NSC1=C=NC(C(=O)CF)=CS1  27.2 ± 0.8
C=C=C=CCCl.O=C1CC2NN12>>ClC[C@H]1C#CC[C@@]2(C[C@@H]3NN32)O1  41.4 ± 0.9
C=C(Br)C1=NC1.CC=C=C=C=O>>C[C@H]1C#CC(=O)C[C@]1(Br)C1=NC1  17.4 ± 0.8
C=CC1=C(C)NO1.CC(=N)C=C=O>>CC1=CC(=O)CC(C2=C(C)NO2)N1  23.5 ± 0.9
C=C(Br)C1=NC1.CC=C=C=C=O>>C=C(Br)[C@]12CN1C(=O)C#C[C@H]2C  11.4 ± 0.9
C/C(N)=C/CF.C/C=C(/O)N=S>>C[C@H]1C(O)=NS[C@H](CF)[C@]1(C)N  14.0 ± 2.2
C/C(CN)=N/N.C=C1COC=N1>>C[C@]1(CN)[C@H]2N=C(CO2)CN1N  59.2 ± 0.8
CC#CN.CC(S)=C=C=O>>CC1=C(N)C(C)(S)C#CO1  48.7 ± 0.7
Oc1ncco1.S=c1ocno1>>O[C@]12N=C[C@H](O1)S[C@@]21OC=NO1  28.2 ± 0.9
O=C(Cl)C1CO1.OC(O)=CC=S>>OC1(O)C=CSO[C@]1(Cl)[C@H]1CO1  46.8 ± 0.9
O=C=C1CC=N1.O=CC(F)Br>>O=C1O[C@H]([C@H](F)Br)[C@@H]2CC1=N2  19.5 ± 0.8